Calculated reaction path (gas phase, electronic energies; from a machine-learned potential, ±0.9 kcal/mol)

[BH3-]O/C(Cc1ccccc1)=[S+]\C → BO[C@]1(SC)CC2=CC=CC[C@@H]21

Start (Å)
C 0.94 -0.96 0.62
C -0.51 -1.06 0.99
O -1.11 -0.28 1.73
S -1.37 -2.39 0.28
C -3.03 -2.06 0.91
C 1.12 -0.01 -0.54
C 1.56 1.29 -0.33
C 1.72 2.16 -1.40
C 1.44 1.73 -2.70
C 1.01 0.43 -2.91
C 0.85 -0.44 -1.84
H 1.30 -1.95 0.36
H 1.47 -0.60 1.50
H -3.36 -1.08 0.58
H -3.03 -2.11 1.99
H -3.66 -2.84 0.49
H 1.75 1.63 0.68
H 2.05 3.17 -1.23
H 1.56 2.41 -3.53
H 0.80 0.09 -3.92
H 0.52 -1.46 -2.01
B -0.50 0.99 2.55
H -1.30 1.15 3.42
H 0.59 0.64 2.94
H -0.46 1.87 1.73

Saddle point (Å), 59.4 kcal/mol above the start
C 1.22 -1.27 0.89
C -0.28 -1.19 0.65
O -1.08 -0.24 1.03
S -1.03 -2.76 0.43
C -2.77 -2.33 0.46
C 1.61 -0.23 -0.12
C 2.35 0.88 0.10
C 2.17 2.02 -0.75
C 1.05 2.11 -1.50
C 0.07 1.03 -1.49
C 0.56 -0.25 -1.12
H 1.56 -2.28 0.66
H 1.50 -1.02 1.92
H -3.01 -1.63 -0.34
H -3.03 -1.89 1.41
H -3.31 -3.26 0.31
H 3.02 0.94 0.95
H 2.88 2.84 -0.72
H 0.83 3.00 -2.08
H -0.72 1.08 -2.23
H 0.27 -1.16 -1.62
B -0.91 1.20 1.06
H -1.96 1.74 1.26
H 0.09 1.63 1.55
H -0.69 1.37 -0.32

Product (Å), 14.8 kcal/mol from the start
C 1.22 -1.11 1.13
C -0.25 -1.01 0.63
O -1.15 -0.22 1.39
S -0.99 -2.62 0.35
C -2.45 -2.10 -0.57
C 1.55 -0.04 0.12
C 2.36 1.01 -0.05
C 2.00 1.94 -1.12
C 0.76 1.98 -1.63
C -0.35 1.08 -1.11
C 0.26 -0.23 -0.64
H 1.64 -2.08 0.88
H 1.40 -0.90 2.18
H -2.15 -1.58 -1.48
H -3.07 -1.46 0.04
H -3.00 -3.00 -0.84
H 3.21 1.19 0.58
H 2.75 2.63 -1.48
H 0.51 2.71 -2.39
H -1.10 0.91 -1.88
H 0.38 -0.94 -1.47
B -0.84 0.62 2.40
H -1.76 1.21 2.86
H 0.28 0.76 2.79
H -0.85 1.58 -0.29

Bond lengths, start to saddle to product (Å; atoms in order): B22–H25 1.20, 1.41, 2.85; C2–C11 3.21, 2.18, 1.57; C10–H25 5.09, 1.44, 1.10